Computed reactions and their energies (gas phase, no zero-point energy; relative to separate molecules; machine-learned potential, ±0.8 kcal/mol)

CC1=[C:1]2C[CH:2]12.O=C(C(O)Br)[CH3:3]>>CC1=[CH:2]C[C@H:1]1[CH2:3]C(=O)[C@@H](O)Br
broken C1–C2, C3–H4; formed C1–C3, C1–H4
ΔE -69.6 kcal/mol

C[C:1]1=C2C1[CH2:2]2.C[C:3](C(O)Br)=[O:4]>>C[C@@:1]1([C@@:3](C)([C@@H](O)Br)[OH:4])C2=[CH:2][C@@H]21
broken C2–H5; formed C1–C3, H5–O4
ΔE -7.3 kcal/mol

C[C:1]1=C2C1[CH2:2]2.C[C:3](C(O)Br)=[O:4]>>C[C@@:1]1([O:4][C@H:3](C)[C@@H](O)Br)C2=[CH:2][C@@H]21
broken C2–H5; formed C1–O4, H5–C3
ΔE 3.2 kcal/mol